Calculated reaction path (gas phase, no zero-point energy; machine-learned potential, ±0.6 kcal/mol)

CC(OO)(C(N)=O)N(Cl)Br → C/C(=N/Cl)C(N)=O.O=[OH+].[Br-]

Reactant (Å):
C 0.407 -1.508 -0.032
C 0.475 -0.021 0.251
O 1.793 0.465 0.056
O 2.141 0.288 -1.333
C -0.509 0.811 -0.614
N -1.817 0.501 -0.490
O -0.108 1.659 -1.392
N 0.361 0.241 1.715
Cl 0.180 1.947 1.999
Br -1.112 -0.654 2.525
H 1.033 -2.032 0.689
H 0.808 -1.662 -1.030
H -0.606 -1.893 0.010
H 1.651 1.041 -1.709
H -2.466 1.099 -0.973
H -2.152 -0.047 0.282

Transition state (Å), 38.1 kcal/mol above it:
C 0.483 -1.534 -0.136
C 0.225 -0.148 0.345
O 2.049 0.820 -0.101
O 2.351 0.519 -1.374
C -0.594 0.725 -0.599
N -1.864 0.878 -0.202
O -0.165 1.141 -1.667
N 0.376 0.057 1.643
Cl 0.122 1.691 2.122
Br -1.441 -1.172 2.635
H 1.006 -2.100 0.628
H 1.082 -1.488 -1.045
H -0.465 -2.019 -0.371
H 1.571 0.906 -1.842
H -2.484 1.416 -0.781
H -2.172 0.544 0.698

Product (Å), at +29.8 kcal/mol:
C 0.482 -1.575 0.140
C 0.095 -0.181 0.509
O 2.931 0.271 -0.973
O 2.611 1.313 -1.733
C -0.648 0.621 -0.533
N -1.982 0.617 -0.395
O -0.068 1.168 -1.460
N 0.414 0.252 1.669
Cl -0.062 1.893 1.982
Br -2.125 -1.204 2.877
H 0.984 -2.050 0.978
H 1.155 -1.536 -0.714
H -0.405 -2.146 -0.135
H 1.626 1.331 -1.688
H -2.522 1.189 -1.021
H -2.408 0.274 0.449

Changing bonds at start, saddle and product (Å; atoms numbered as listed): C2-O3 1.42, 2.11, 3.23; N8-Br10 1.90, 2.41, 3.17


C=C=C(C)C1=NC(N)C1 → C=C=C(C)C(=C)/N=C/N (ring opening)

Reactant (Å):
C -1.769 0.696 -2.865
C -0.796 0.342 -2.073
C 0.178 -0.012 -1.264
C 1.465 -0.621 -1.756
C 0.034 0.175 0.184
N -0.983 0.592 0.865
C -0.176 0.502 2.133
N -0.671 -0.348 3.172
C 1.008 -0.053 1.310
H -1.818 1.695 -3.277
H -2.560 0.003 -3.117
H 2.319 -0.027 -1.427
H 1.478 -0.677 -2.840
H 1.592 -1.627 -1.353
H -0.005 1.500 2.535
H -0.914 -1.254 2.791
H -1.516 0.041 3.570
H 1.239 -1.096 1.523
H 1.929 0.528 1.305

Transition state (Å), 23.7 kcal/mol above it:
C -1.656 0.820 -2.761
C -0.676 0.393 -2.013
C 0.320 -0.029 -1.264
C 1.644 -0.442 -1.850
C 0.142 -0.126 0.192
N -1.027 -0.034 0.806
C -0.562 0.337 2.059
N -1.113 -0.239 3.170
C 1.159 -0.282 1.188
H -1.746 1.867 -3.017
H -2.410 0.140 -3.132
H 2.446 0.190 -1.465
H 1.629 -0.359 -2.933
H 1.879 -1.470 -1.575
H -0.205 1.347 2.189
H -1.761 -0.987 2.999
H -1.289 0.328 3.978
H 1.083 -1.171 1.799
H 2.176 0.073 1.044

Product (Å), at -13.4 kcal/mol:
C -1.725 0.532 -2.295
C -0.617 0.212 -1.683
C 0.520 -0.105 -1.101
C 1.795 -0.168 -1.899
C 0.559 -0.394 0.344
N -0.694 -0.441 0.981
C -0.842 0.276 2.021
N -1.960 0.196 2.805
C 1.706 -0.651 0.997
H -2.038 1.565 -2.376
H -2.367 -0.226 -2.725
H 2.514 0.569 -1.539
H 1.595 0.029 -2.948
H 2.254 -1.153 -1.809
H -0.077 0.968 2.379
H -2.732 -0.305 2.398
H -2.204 1.011 3.337
H 1.692 -0.915 2.043
H 2.656 -0.645 0.486

Bond lengths, start to saddle to product (Å; atoms in order): C7-C9 1.55, 2.02, 2.90


CC=C=C=C(CC)C(C)O → C/C=C/C#CCC.CC=O (loss of acetaldehyde)

Reactant (Å):
C -2.278 2.780 -1.728
C -1.595 2.527 -0.418
C -0.951 1.414 -0.119
C -0.322 0.352 0.178
C 0.311 -0.781 0.433
C 1.000 -1.052 1.743
C 0.863 0.063 2.766
C 0.373 -1.866 -0.621
C 1.780 -2.007 -1.186
O -0.540 -1.658 -1.681
H -3.338 2.985 -1.576
H -2.183 1.925 -2.393
H -1.847 3.652 -2.220
H -1.630 3.315 0.327
H 0.596 -1.986 2.146
H 2.057 -1.248 1.547
H 1.296 0.988 2.389
H -0.185 0.257 2.993
H 1.371 -0.202 3.690
H 0.092 -2.807 -0.137
H 2.094 -1.063 -1.632
H 2.494 -2.289 -0.414
H 1.780 -2.775 -1.957
H -0.863 -0.754 -1.619

Transition state (Å), 40.4 kcal/mol above it:
C -2.351 2.304 -2.257
C -1.652 2.177 -0.942
C -1.010 1.075 -0.562
C -0.268 0.567 0.462
C 0.355 -0.471 0.827
C 1.076 -1.060 1.978
C 1.089 -0.141 3.195
C 0.252 -1.602 -0.673
C 1.692 -1.607 -1.149
O -0.627 -1.238 -1.544
H -3.408 2.535 -2.114
H -2.271 1.383 -2.830
H -1.923 3.117 -2.844
H -1.680 3.029 -0.272
H 0.603 -2.012 2.229
H 2.098 -1.297 1.680
H 1.589 0.796 2.960
H 0.075 0.088 3.513
H 1.615 -0.614 4.023
H -0.044 -2.452 -0.044
H 1.942 -0.624 -1.543
H 2.397 -1.877 -0.367
H 1.780 -2.331 -1.959
H -0.956 0.025 -1.253

Product (Å), at +1.9 kcal/mol:
C -2.270 2.764 -1.854
C -1.477 2.142 -0.753
C -1.127 0.849 -0.730
C -0.375 0.255 0.327
C 0.258 -0.291 1.203
C 1.006 -0.905 2.299
C 1.040 -0.018 3.543
C 0.282 -2.287 -1.548
C 1.705 -1.883 -1.778
O -0.631 -2.013 -2.289
H -3.203 3.180 -1.471
H -2.509 2.034 -2.625
H -1.720 3.585 -2.314
H -1.176 2.781 0.070
H 0.553 -1.867 2.544
H 2.025 -1.117 1.969
H 1.510 0.938 3.317
H 0.031 0.179 3.898
H 1.601 -0.500 4.341
H 0.094 -2.878 -0.634
H 1.791 -1.300 -2.690
H 2.050 -1.297 -0.925
H 2.329 -2.775 -1.840
H -1.415 0.194 -1.544

Bond lengths, start to saddle to product (Å; atoms in order): C5-C8 1.51, 1.88, 3.40; O10-H24 0.96, 1.34, 2.46; C3-H24 2.64, 1.26, 1.08